Computed reactions and their energies (electronic energies, gas phase; reactants and products apart)

[NH2+]=[C:1](CC(F)(F)F)O[BH3-:2]>>N[CH:1](CC(F)(F)F)O[BH2:2]
broken B2-H3; formed C1-H3
ΔE -73 ± 3 kJ/mol

[BH3-][O:1]C(CC(F)(F)F)=[NH2+:2]>>[BH3-][OH+:1]C(CC(F)(F)F)=[NH:2]
broken N2-H3; formed O1-H3
ΔE 104 ± 3 kJ/mol

[BH3-][O:2]C(=[NH2+])[CH2:1]C(F)(F)F>>[BH3-][OH+:2]/C(N)=[CH:1]\C(F)(F)F
broken C1-H3; formed O2-H3
ΔE 135 ± 3 kJ/mol

[BH3-]OC([CH2:1]C(F)(F)F)=[NH2+:2]>>[BH3-]O/C(=[CH:1]\C(F)(F)F)[NH3+:2]
broken C1-H3; formed N2-H3
ΔE 160 ± 3 kJ/mol

* * *

C[N:1]1C=C[NH:2][CH2:3][O:4]1>>C/[N:1]=C/C=[NH:2].[CH2:3]=[O:4]
broken N1-O4, N2-C3
ΔE -45 ± 2 kJ/mol

C[N:1]1C=C[NH:2][CH2:3][O:4]1>>C/[N:1]=C\C=[NH:2].[CH2:3]=[O:4]
broken N1-O4, N2-C3
ΔE -22 ± 2 kJ/mol

CN1C=CN[CH2:1][O:2]1>>CN(/C=C\[NH+]=[CH2:1])[O-:2]
broken C1-O2
ΔE 64 ± 2 kJ/mol

* * *

CCO[CH2:4]N=[CH2:3].CO[C:1](CF)=[O:2]>>CCO/[CH:4]=N\[CH2:3][C:1](CF)(OC)[OH:2]
broken C4-H5; formed C1-C3, O2-H5
ΔE -52 ± 4 kJ/mol

CCO[CH2:4]N=[CH2:3].CO[C:1](CF)=[O:2]>>CCO/[CH:4]=N\[CH2:3][O:2][CH:1](CF)OC
broken C4-H5; formed C1-H5, O2-C3
ΔE -6 ± 4 kJ/mol

CCOC[N:5]=[CH2:4].FCC([O:2][CH3:1])=[O:3]>>CCOC[N:5]([CH3:1])[CH2:4][O:3]C(CF)=[O:2]
broken C1-O2; formed C1-N5, O3-C4
ΔE -85 ± 4 kJ/mol

* * *

COC(C)[N:1]=[S:2].O1C2N1C([CH3:3])=[CH:4]2>>CO[C@H](C)[NH:1][S:2][C@H:4]1C(=[CH2:3])N2O[C@@H]21
broken C3-H5; formed N1-H5, S2-C4
ΔE -175 ± 9 kJ/mol

CO[CH:1](C)N=[S:2].C[C:3]1=[CH:4]C2ON21>>CO/[C:1](C)=N/[S:2][C@:3]1(C)N2O[C@@H]2[CH2:4]1
broken C1-H5; formed S2-C3, H5-C4
ΔE -282 ± 9 kJ/mol

* * *

NO[C:2]1(N=[CH2:1])C=[C:3]1[SH:4]>>NO/[C:2](C=[C:3]=[S:4])=N\[CH3:1]
broken C2-C3, S4-H5; formed C1-H5
ΔE -143 ± 2 kJ/mol

NO[C:2]1(N=[CH2:1])C(S)=[CH:3]1>>NO[C:2]1=N[CH2:1][CH:3]=C1S
broken C2-C3; formed C1-C3
ΔE -252 ± 2 kJ/mol

SC1=C[C:2]1(N=[CH2:1])[O:3][NH2:4]>>SC1=C[C:2]/1=N\[CH3:1].[O:3]=[NH:4]
broken C2-O3, N4-H5; formed C1-H5
ΔE 113 ± 9 kJ/mol

* * *

C1=C[BH:3][CH:2]([CH3:1])NC1>>C1=C[BH-:3]([CH3:1])[CH:2]=[NH+]C1
broken C1-C2; formed C1-B3
ΔE 21 ± 2 kJ/mol

C[CH:1]1[BH:2][CH:3]=[CH:4]C[NH:5]1>>C[C:1]1=[N:5]C[CH2:4][CH:3]1[BH2:2]
broken C1-B2, C1-H6, N5-H7; formed C1-C3, B2-H6, C4-H7
ΔE 6 ± 2 kJ/mol

CC1NC[CH:3]=[CH:2][BH:1]1>>C[C@H]1NC[C@@H:3]2[B:1]1[CH2:2]2
broken B1-H4; formed B1-C3, C2-H4
ΔE 133 ± 2 kJ/mol